Computed activation energies (electronic energies, gas phase; closed-shell steps only; ±0.6 kcal/mol)

# C=CCc1ccc(CF)cc1
1. FCc1ccc(C2CC2)cc1; activation energy 67.6 kcal/mol
2. C/C=C/c1ccc(CF)cc1; activation energy 77.3 kcal/mol
3. FCC1=C[C@H]2C3=C[C@@H]1C[C@@H]2C3; activation energy 81.4 kcal/mol

# C=C1CC(N)=C1N=N
1. C=C1CC(=N)/C1=N\N; activation energy 41.2 kcal/mol
2. C=C1C=C(N)C1.N#N; activation energy 80.2 kcal/mol
3. CC1=C(N=N)C(=N)C1; activation energy 88.1 kcal/mol
4. C=C1C=C(N)/C1=N\N; activation energy 95.1 kcal/mol

# CCCCC(N)(N)CC
1. CCCCC(=N)CC.N; activation energy 57.5 kcal/mol
2. CCC/C=C(\N)CC.N; activation energy 71.8 kcal/mol
3. CCC/C=C(/N)CC.N; activation energy 73.6 kcal/mol
4. CC.CCCCC(=N)N; activation energy 90.1 kcal/mol
5. CCC(=N)N.CCCC; activation energy 91.1 kcal/mol
6. C=C.CC.CCC(=N)N; activation energy 106.8 kcal/mol

# CC1=C(C)C(N)CCC1
1. CC1=CCCC=C1C.N; activation energy 59.8 kcal/mol
2. C[C@H]1CCC[C@@H]2N[C@]12C; activation energy 77.2 kcal/mol
3. C/C=C(\C)CCCC=N; activation energy 98.9 kcal/mol
4. CCC/C(C)=C(/C)C=N; activation energy 105.5 kcal/mol